[R]CS(=O)(=O)Cl with vinyl alcohol (addition): calculated barriers for 11 substituents R (gas phase, no zero-point energy; relative to separate molecules; lowest routes found; ±0.7 kcal/mol)

R = silyl: C=CO.O=S(=O)(Cl)C[SiH3] → CC(O)OS(=O)(Cl)=C[SiH3]

| R | barrier (kcal/mol) | reaction energy (kcal/mol) |
|---|---|---|
| carbamoyl | 36.7 | 12.3 |
| chloro | 41.2 | 21.3 |
| 2-furyl | 41.4 | 20.1 |
| silyl | 42.1 | 14.3 |
| ethynyl | 42.5 | 15.4 |
| ethyl | 46.0 | 22.6 |
| cyanomethyl | 47.4 | 21.8 |
| isopropenyl | 47.6 | 19.5 |
| H | 49.1 | 21.4 |
| methoxy | 50.0 | 25.2 |
| carboxymethyl | 52.2 | 21.9 |